Calculated relative energies of isomers, kJ/mol (gas phase, no zero-point energy; best shapes found; machine-learned potential, ±3 kJ/mol)

COC(=O)CC(=N)CCO  0
COC(=O)/C(N)=C\CCO  10
COC(=O)C(N)/C=C\CO  38
COC(=O)/C=N/CCCO  50
COC(=O)[C@H]1N[C@@H]1CCO  54
CO/C(O)=C1\NC1CCO  235

CC#CC/N=C/C  0
C=CNC=C=CC  16
CC#C[C@H]1N[C@H]1C  37